Isomers by computed energy, kJ/mol (electronic energies, gas phase; best shapes found; ±3 kJ/mol)

isomer,energy
CC1=NCC(C)C1(C)C,0
C=C1NCC(C)C1(C)C,32
C=NC(=C)C(C)(C)CC,106
[CH-]=C1[NH2+]CC(C)C1(C)C,317
C=C1[NH2+]C[C-](C)C1(C)C,369